[1,6] hydrogen shift, calculated reaction energy and barrier (gas phase, no zero-point energy; closed-shell steps only; from a machine-learned potential)

reaction energy, barrier in kcal/mol
- CN(O)C=C=C=NO → CN([O-])C=C=C=[NH+]O: 1.9 ± 0.6, 29.9 ± 0.6
- C=CC(O/C=C\S(C)=O)C(=O)O → C=C/C(O/C=C\[S+](C)O)=C(/[O-])O: 39.6 ± 0.9, 43.1 ± 0.8
- CC(=C=O)C(O)=C=N → C/C([C]O)=C(\O)C#N: 20.8 ± 0.6, 33.5 ± 0.6
- N#CC(=S)/C=N\O → [NH+]#CC(=S)/C=N\[O-]: 42.7 ± 2.1, 56.5 ± 2.1